Lowest calculated barriers found (gas phase, electronic energies; products apart)

reaction, barrier, reaction energy (kcal/mol)
CC1OCNC([SiH3])=C1F -> C/C=C(\F)C(=N)[SiH3].C=O | 41.7 ± 0.6 | 25.9 ± 0.6
CC1OCNC([SiH3])=C1F -> C/C=C(/F)C(=N)[SiH3].C=O | 46.5 ± 0.6 | 29.2 ± 0.7
CC1OCNC([SiH3])=C1F -> C=N/C([SiH3])=C(/F)C(C)O | 64.8 ± 0.6 | 10.1 ± 0.6
CC1OCNC([SiH3])=C1F -> C=C/C(F)=C(/[SiH3])NCO | 73.4 ± 0.6 | 12.9 ± 0.6
CC(=O)C(C)(N)C/N=C/Br -> Br.CC(=O)C1(C)CN=CN1 | 31.4 ± 0.7 | -2.7 ± 0.7
CC(=O)C(C)(N)C/N=C/Br -> C=C1O[C@H](Br)NC[C@]1(C)N | 51.0 ± 0.8 | 1.4 ± 0.7
CC(=O)C(C)(N)C/N=C/Br -> C=NCBr.CC(=N)C(C)=O | 53.7 ± 0.7 | 19.6 ± 0.7
CC(=O)C(C)(N)C/N=C/Br -> CC(=O)[C@]1(C)CN[C@@H](Br)N1 | 60.0 ± 0.7 | -4.7 ± 0.7
CC(=O)C(C)(N)C/N=C/Br -> C=C(O)C(C)(N)C/N=C/Br | 69.5 ± 0.7 | 10.9 ± 0.7
NN1CC1(O)Br -> Br.NN1CC1=O | 28.6 ± 0.5 | 13.1 ± 0.5
NN1CC1(O)Br -> C=NC(=O)Br.N | 39.5 ± 0.5 | -34.7 ± 0.4
NN1CC1(O)Br -> NNCC(=O)Br | 40.2 ± 0.4 | -29.3 ± 0.4
NN1CC1(O)Br -> [CH2-]/[N+](N)=C(\O)Br | 44.2 ± 0.5 | 22.3 ± 0.4
NN1CC1(O)Br -> [NH3+]N1[CH-]C1(O)Br | 60.0 ± 0.4 | 55.2 ± 0.4
NN1CC1(O)Br -> CC(O)(Br)N=N | 65.1 ± 2.0 | -25.3 ± 0.4
NN1CC1(O)Br -> NC1(O)CN1Br | 69.9 ± 2.0 | -7.6 ± 0.4